Easiest reactions found, calculated (electronic energies, gas phase; products apart; from a machine-learned potential, ±1.5 kJ/mol)

Reactant: CC1=C(C(=O)C=O)CC1
Product: C=C1CC/C1=C(/O)C=O
Barrier: 141 kJ/mol
Reaction energy: 27 kJ/mol

Reactant: CC1=C(C(=O)C=O)CC1
Product: C=C(C)C(=C)C(=O)C=O
Barrier: 150 kJ/mol
Reaction energy: -11 kJ/mol

Reactant: CC1=C(C(=O)C=O)CC1
Product: CC1=C([C]O)CC1.[C-]#[O+]
Barrier: 261 kJ/mol
Reaction energy: 231 kJ/mol

Reactant: CC1=C(C(=O)C=O)CC1
Product: CC1=CC[C@@]12C(=O)[C@@H]2O
Barrier: 303 kJ/mol
Reaction energy: 159 kJ/mol

Reactant: CC1=C(C(=O)C=O)CC1
Product: CC1=CC[C@@]12C(=O)[C@H]2O
Barrier: 309 kJ/mol
Reaction energy: 158 kJ/mol